[1,3] hydrogen shift, calculated barrier (gas phase, no zero-point energy; closed-shell steps only; machine-learned potential)

barrier in kJ/mol
CC#CC([SiH3])=C=N → CC#CC(=[SiH2])C=N: 205 ± 2
O=CC1CCC1=O → O=CC1=C(O)CC1: 313 ± 1
C=C(Cl)N(CC)/C(C)=C/P → C=C(Cl)N(CC)C(C)C=P: 261 ± 3
S=C1CCN=C1Br → SC1=CCN=C1Br: 263 ± 2
C=C1CC=C(N)NC1 → C=C1CC=C([NH3+])[N-]C1: 232 ± 2
CC(=O)CC1CCC1=O → C/C(O)=C/C1CCC1=O: 298 ± 2
CC1(C)C=C(O)CCC1 → CC1(C)CCCC(=O)C1: 250 ± 2
C[C@]12C[C@H](C1)NC2=O → C[C@]12C[C@H](C1)N=C2O: 247 ± 2
C/N=C(/C)NC/C=C\CO → C=C(NC)NC/C=C\CO: 258 ± 3
CNC1(C)PCN=C(N)C1=O → CNC1(C)PCNC(=N)C1=O: 202 ± 3